[1,3] hydrogen shift, calculated barrier and reaction energy (gas phase, no zero-point energy; closed-shell steps only; from a machine-learned potential, ±0.6 kcal/mol)

barrier, reaction energy in kcal/mol
C[C@H](Cl)/N=C(\Br)[C@@H](C)[SiH3]>>C/C([SiH3])=C(\Br)NC(C)Cl  63.1  4.7
N#CCC(=S)NCO>>N#CC/C(S)=N\CO  44.2  18.4
CC(=C=CO)N(C)C>>C/C(=C\C=O)N(C)C  37.2  -27.2
CCCC(=O)C=C=NCO>>CCCC(O)=C=C=NCO  58.9  24.3
CC(=S)C1(O)[C@@H](C)[C@@H]1C>>C=C(S)C1(O)[C@@H](C)[C@@H]1C  58.1  4.6
CC1=C(C)N(C)BCS1>>C=C1[SH+]CBN(C)[C-]1C  83.4  77.1